Loss of hydrogen: 12 computed examples (gas phase, no zero-point energy; products apart, ions in contact; closed-shell steps only; from a machine-learned potential)

(reaction energy; eV)
C[C@H]1C(=CO)[C@H](C)N1C → CC1=C(C=O)C(C)N1C.[H][H]: 0.75 ± 0.03
O=C/N=C\CCl → O=C=N/C=C/Cl.[H][H]: 0.75 ± 0.02
C/C=C(\S)SC(C)(C)C → C=CC(=S)SC(C)(C)C.[H][H]: 1.23 ± 0.03
CC1=C(N)C(O)CC1 → C=C1CCC(O)C1=N.[H][H]: 1.50 ± 0.02
C=C/C=C\O → C=C=CC=O.[H][H]: 1.70 ± 0.01
FC1=CC(F)P1 → FC1=CC(F)=P1.[H][H]: 2.48 ± 0.02
C=C/C=C\[SiH3] → C1=C[SiH2]C=C1.[H][H]: 0.54 ± 0.02
C=C/C=C\N → C=C=CC=N.[H][H]: 2.01 ± 0.02
CC(C)NC#CN → CC(C)N=C=C=N.[H][H]: 1.53 ± 0.02
C/C([SiH3])=C(/C)CBr → C/C(CBr)=C1/C[SiH2]1.[H][H]: 2.08 ± 0.02
COCO/C(CCN)=[S+]\C → CO[C]O/C(CCN)=[S+]\C.[H][H]: 2.89 ± 0.03
CSCCSC → CS/C=C\SC.[H][H]: 1.48 ± 0.02